Isomers by computed energy, kcal/mol (electronic energies, gas phase; best shapes found; ±0.5 kcal/mol)

O=C(CBr)C(O)S  0.0
O/C(S)=C(/O)CBr  7.8
O/C(=C/Br)C(O)S  11.6